Easiest reactions found, calculated (gas phase, no zero-point energy; closed-shell steps only; machine-learned potential, ±0.8 kcal/mol)

CC[C@@]1(S)C[C@@H](C)C(O)=C1C
1. CC[C@@]1(S)C[C@@H](C)C(=O)[C@H]1C; Ea = 68.1 kcal/mol, ΔE = -7.7 kcal/mol
2. CCC(=S)/C(C)=C(/O)C(C)C; Ea = 73.4 kcal/mol, ΔE = 14.7 kcal/mol
3. C=C=C(O)[C@H](C)C[C@H](S)CC; Ea = 113.1 kcal/mol, ΔE = 37.5 kcal/mol